Isomers, calculated energies in kcal/mol (electronic energies, gas phase; best shapes found)

| isomer | energy |
|---|---|
| C=N/C(C)=C(\O)C(=O)OC=O | 0.0 |
| C=NC(=C)C1(O)OCOC1=O | 8.3 ± 0.8 |
| O=C1OCOC1(O)C1=NCC1 | 9.7 ± 0.8 |
| C=NC(=C)C(=O)C(=O)OCO | 12.7 ± 0.8 |
| C=N[C@]1(C)O[C@]12OCOC2=O | 17.6 ± 0.8 |

| isomer | energy |
|---|---|
| CCC#CC1C=CCC1 | 0.0 |
| CC/C=C1/[C@@H]2C=CC[C@H]12 | 5.3 ± 0.4 |
| C1#C[C@H]2CC[C@@H](CC1)C2 | 7.6 ± 0.4 |
| CC=C=C1[C@@H]2CCC[C@H]12 | 13.9 ± 0.4 |